Calculated reactions, lowest barriers found (gas phase, no zero-point energy; relative to separate molecules; products apart, ions in contact; closed-shell steps only)

NN1CCCS1.OC1(F)OCO1
→ F.NN1CCCS1.O=C1OCO1: barrier 25.3 ± 0.8 kcal/mol   energy change -5.2 ± 0.8 kcal/mol
B[C@@]1(C)OCCCO[C@]1(F)Cl
→ BC[C@@H]1OCCCO[C@]1(F)Cl: barrier 29.2 ± 0.8 kcal/mol   energy change -5.3 ± 0.8 kcal/mol
→ C=CCO[C@](F)(Cl)[C@@]1(C)[BH2-][OH+]1: barrier 62.9 ± 0.8 kcal/mol   energy change 3.3 ± 0.8 kcal/mol
CSC([O-])(O)CBr
→ CS.O=C([O-])CBr: barrier 1.4 ± 0.5 kcal/mol   energy change -19.7 ± 0.5 kcal/mol
→ CSC(=O)CO.[Br-]: barrier 18.6 ± 0.6 kcal/mol   energy change -25.3 ± 0.6 kcal/mol
→ CSC(=O)O.[CH2-]Br: barrier 43.2 ± 0.5 kcal/mol   energy change 40.6 ± 0.6 kcal/mol
FC1CN=NC1.N/C(O)=C\N=O
→ N=C(O)[C@@H](N=O)N1C[C@H](F)CN1: barrier 29.8 ± 1.0 kcal/mol   energy change -3.1 ± 0.8 kcal/mol
C[C@@H]1OCS[C@H]1O
→ CC(C=O)OCS: barrier 52.1 ± 0.5 kcal/mol   energy change 11.7 ± 0.5 kcal/mol
→ COC(C)C(O)=S: barrier 75.1 ± 2.1 kcal/mol   energy change 4.3 ± 0.5 kcal/mol
→ CCOCSC=O: barrier 91.3 ± 0.5 kcal/mol   energy change 5.0 ± 0.5 kcal/mol
C/C=C1/CCNS1
→ CCC(=S)CC=N: barrier 68.8 ± 2.1 kcal/mol   energy change 2.7 ± 0.5 kcal/mol
CN1CNC(C)(N)N1
→ CC(=N)NCN(C)N: barrier 55.7 ± 0.6 kcal/mol   energy change 3.8 ± 0.6 kcal/mol
→ CC(=N)NN(C)CN: barrier 62.2 ± 0.6 kcal/mol   energy change 4.8 ± 0.6 kcal/mol
→ CC1=NCN(C)N1.N: barrier 62.8 ± 0.6 kcal/mol   energy change 5.1 ± 0.6 kcal/mol
→ C=C(N)NN(C)CN: barrier 63.0 ± 0.6 kcal/mol   energy change 10.4 ± 0.6 kcal/mol
→ C=C(N)NCN(C)N: barrier 64.9 ± 0.6 kcal/mol   energy change 13.4 ± 0.6 kcal/mol
→ C=NCNC(C)(N)N: barrier 71.6 ± 0.6 kcal/mol   energy change -8.4 ± 0.6 kcal/mol
→ CN1[CH-]NC(C)(N)[NH2+]1: barrier 76.7 ± 0.6 kcal/mol   energy change 69.8 ± 0.6 kcal/mol
CC1SC(=O)CN1C
→ CC(=S)N(C)CC=O: barrier 67.8 ± 0.6 kcal/mol   energy change 11.1 ± 0.6 kcal/mol
→ CC(S)N(C)C=C=O: barrier 73.1 ± 0.6 kcal/mol   energy change 34.5 ± 0.6 kcal/mol
→ CC1SC(O)=CN1C: barrier 75.7 ± 0.6 kcal/mol   energy change 21.9 ± 0.6 kcal/mol